Isomers, calculated energies in kJ/mol (gas phase, electronic energies; best shapes found; ±2 kJ/mol)

CC(N)C(=O)CCO < CC(N)/C(O)=C/CO < C/C(N)=C(\O)CCO < C[C@@H](N)[C@@]1(O)CCO1 < C[C@@H]1N[C@]1(O)CCO
0, 42, 46, 47, 94

---

O=C=CCC=C(Cl)Cl < C=CC(Cl)(Cl)C=C=O < O=C1[C@H]2C[C@@H]1C2(Cl)Cl
0, 4, 77